Calculated reactions (gas phase, no zero-point energy; closed-shell steps only; from a machine-learned potential)

Reactions of C=COCC(CC)OC#CC

| product | barrier (kJ/mol) | kind |
|---|---|---|
| C=COC/C=C\C.CC=C=O | 152 ± 2 |  |
| C=CO/C=C/CC.CC=C=O | 158 ± 2 |  |
| C=C(CC)OC#CC.CC=O | 225 ± 2 | loss of acetaldehyde |
| C=COCC(CC)C(C)=C=O | 240 ± 9 | [1,3] shift of a group |

---

Reactions of CNCC(Cl)CCN

| product | barrier (kJ/mol) | kind |
|---|---|---|
| CNC/C=C/CN.Cl | 227 ± 2 | loss of hydrogen chloride |
| CNC(Cl)CCCN | 238 ± 2 |  |
| C=CC(Cl)CNC.N | 273 ± 2 | loss of ammonia |
| C=N.CNCC(C)Cl | 444 ± 2 |  |

---

Reactions of CCC=C=C(C)C(C)F

| product | barrier (kJ/mol) | kind |
|---|---|---|
| C=CC(C)=C=CCC.F | 241 ± 3 | loss of hydrogen fluoride |
| C/C(=C/C1CC1)C(C)F | 249 ± 9 |  |
| C=CF.CC#CCCC | 260 ± 3 |  |
| C/C=C(\C)C#CCC.F | 262 ± 3 | loss of hydrogen fluoride |
| C/C=C(/C)C#CCC.F | 271 ± 3 | loss of hydrogen fluoride |
| C.CCC#C/C(C)=C/F | 368 ± 9 | loss of methane |

---

Reactions of C#CC1(F)CN=CSC1

| product | barrier (kJ/mol) | kind |
|---|---|---|
| C#CC(=C)F.C=NC=S | 240 ± 3 | retro-[4+2] cycloaddition |
| C=NC1C=C=C(F)CS1 | 241 ± 3 | [3,3] sigmatropic shift |
| C#CC1=CSC=NC1.F | 246 ± 3 | loss of hydrogen fluoride |
| C#CC1=CN=CSC1.F | 251 ± 3 | loss of hydrogen fluoride |
| [C-]#[N+]CC(F)(C#C)CS | 261 ± 3 |  |
| FC12C=C[S+]([CH-]N=C1)C2 | 273 ± 3 |  |

---

Reactions of C#C/C=C(\C)SC(=O)C#C

| product | barrier (kJ/mol) | kind |
|---|---|---|
| C#CC(C=C=C=O)C(C)=S | 118 ± 3 | [3,3] sigmatropic shift |

---

Reactions of C/C(O)=N\CC(=N)O

| product | barrier (kJ/mol) | kind |
|---|---|---|
| CC(=O)NCC(=N)O | 146 ± 2 | [1,3] hydrogen shift |
| C/C(O)=N\CC(N)=O | 147 ± 2 | [1,3] hydrogen shift |
| C.N=C(O)CN=C=O | 356 ± 3 | loss of methane |

---

Reactions of N#CC1(N)C=CC1

| product | barrier (kJ/mol) | kind |
|---|---|---|
| C=C/C=C(/N)C#N | 102 ± 2 | ring opening |
| C=C/C=C(\N)C#N | 163 ± 2 | ring opening |
| C=CCC(=N)C#N | 238 ± 9 |  |
| N#CC1([NH3+])C=C[CH-]1 | 287 ± 2 | [1,3] hydrogen shift |
| C/C=C\C(=N)C#N | 376 ± 2 |  |

---

Reactions of C/C(=N\N)N(CSN)/N=C/Cl

| product | barrier (kJ/mol) | kind |
|---|---|---|
| C/C(=N/CSN)NN.N#CCl | 206 ± 3 |  |